Calculated reactions (gas phase, no zero-point energy; products apart; closed-shell steps only; machine-learned potential)

reactant: OCC([CH:3]1[CH2:1][CH2:2]1)=[CH2:4]
product: OC/C(=[CH:3]/[CH:1]=[CH2:2])[CH3:4]
bonds: broken C1–H5, C2–C3; formed C4–H5
barrier: 258 ± 8 kJ/mol
reaction energy: -47 ± 1 kJ/mol

reactant: C1CC1[C:1](=[CH2:2])[CH2:3][OH:4]
product: C1CC1[CH:1]([CH3:2])[CH:3]=[O:4]
bonds: broken C3–H5, O4–H6; formed C1–H5, C2–H6
barrier: 260 ± 1 kJ/mol
reaction energy: -51 ± 1 kJ/mol

reactant: C=C(CO)[CH:3]1[CH2:1][CH2:2]1
product: C=C(CO)[CH2:3][CH:1]=[CH2:2]
bonds: broken C1–H4, C2–C3; formed C3–H4
barrier: 264 ± 8 kJ/mol
reaction energy: -24 ± 1 kJ/mol

reactant: C1CC1[C:1](C[OH:3])=[CH2:2]
product: C1CC1[C:1]1([CH3:2])C[O:3]1
bonds: broken O3–H4; formed C1–O3, C2–H4
barrier: 269 ± 1 kJ/mol
reaction energy: 24 ± 1 kJ/mol

reactant: C=[C:1](C1CC1)[CH2:2][OH:3]
product: C=[CH:1]C1CC1.[CH2:2]=[O:3]
bonds: broken C1–C2, O3–H4; formed C1–H4
barrier: 382 ± 1 kJ/mol
reaction energy: 82 ± 1 kJ/mol